Computed reactant, transition state and product (gas phase, electronic energies; ±0.7 kcal/mol)

C/N=C(/CF)C(=O)C(C)=N → C=N/C(CF)=C(\O)C(C)=N ([1,5] hydrogen shift)

Reactant (Å):
C 2.24 1.43 -0.94
N 1.26 0.68 -1.71
C 0.20 0.24 -1.18
C -0.73 -0.58 -2.02
F -2.04 -0.39 -1.56
C -0.23 0.50 0.25
O -0.32 1.63 0.69
C -0.52 -0.69 1.13
C -1.25 -0.42 2.41
N -0.08 -1.80 0.70
H 2.20 2.47 -1.27
H 2.09 1.41 0.14
H 3.23 1.05 -1.19
H -0.50 -1.64 -1.92
H -0.67 -0.26 -3.05
H -2.25 -0.05 2.19
H -0.74 0.37 2.97
H -1.32 -1.32 3.01
H -0.28 -2.55 1.37

Transition state (Å), 40 kcal/mol above it:
C 2.02 1.73 -1.13
N 1.37 0.68 -1.68
C 0.28 0.16 -1.13
C -0.44 -0.90 -1.92
F -1.80 -0.83 -1.64
C 0.10 0.32 0.26
O 0.72 1.25 0.89
C -0.54 -0.74 1.11
C -1.36 -0.23 2.25
N -0.30 -1.96 0.83
H 1.44 2.64 -0.97
H 1.69 1.52 0.19
H 3.01 1.90 -1.51
H -0.10 -1.90 -1.66
H -0.30 -0.71 -2.98
H -2.21 0.34 1.87
H -0.77 0.44 2.87
H -1.74 -1.05 2.86
H -0.77 -2.57 1.50

Product (Å), at 1 kcal/mol:
C 1.03 1.75 -2.49
N 1.04 1.40 -1.27
C 0.25 0.33 -0.81
C -0.60 -0.46 -1.74
F -1.57 0.37 -2.32
C 0.37 0.12 0.53
O 1.16 0.92 1.27
C -0.30 -0.92 1.36
C -0.43 -0.59 2.82
N -0.67 -2.01 0.82
H 0.41 1.27 -3.25
H 1.53 1.55 0.62
H 1.67 2.57 -2.79
H -1.10 -1.27 -1.23
H -0.01 -0.86 -2.56
H -0.94 0.37 2.95
H 0.55 -0.49 3.27
H -1.00 -1.37 3.32
H -1.12 -2.61 1.52

Bond lengths, start to saddle to product (Å; atoms in order): C1–H12 1.09, 1.37, 3.16; O7–H12 2.49, 1.23, 0.97